Isomers, calculated energies in kcal/mol (gas phase, electronic energies; best shapes found)

| isomer | energy |
|---|---|
| C[C@@H]1PSC[C@H]1NC=S | 0.0 |
| C[C@]1(C=S)PSC[C@H]1N | 14.2 ± 0.6 |
| C[C@]12PSC[C@H]1N[C@H]2S | 18.5 ± 0.6 |
| C/C(=C/S)PSCC=N | 29.1 ± 0.7 |
| C[C@]12PSC[C@H]1[NH2+][C@H]2[S-] | 33.7 ± 0.6 |

---

| isomer | energy |
|---|---|
| C/C(=C/CF)C(=O)C=S | 0.0 |
| COC1=CS/C1=C/CF | 18.7 ± 0.6 |
| COC(=C=CCF)C=S | 29.7 ± 0.6 |
| COC1=C(/C=C\F)C1S | 45.5 ± 0.7 |

---

| isomer | energy |
|---|---|
| CC(C#N)CCC=O | 0.0 |
| N#CC1CCCOC1 | 1.4 ± 0.6 |
| C=C(C#N)CCCO | 13.2 ± 0.6 |
| C=CCC(C#N)CO | 15.2 ± 0.6 |
| N=C=C1CCCOC1 | 28.6 ± 0.6 |
| [C]1N[C@H]2CC[C@@H]1CO2 | 42.3 ± 0.6 |

---

| isomer | energy |
|---|---|
| C=C1N=[NH+]SC(=C)C([S-])=N1 | 0.0 |
| C=C1SNN2C(=C)N2C1=S | 12.9 ± 2.1 |
| C=C1SN=[N+]2[C-](C)N2C1=S | 40.8 ± 2.1 |

---

| isomer | energy |
|---|---|
| CP1CC=C(O)C1 | 0.0 |
| C=C(O)/C=C\PC | 21.7 ± 0.5 |
| CPC1C=C(O)C1 | 31.3 ± 0.5 |

---

| isomer | energy |
|---|---|
| C=CSC1=CCC1=C | 0.0 |
| C=C[C-]1[S+]=CCC1=C | 0.7 ± 2.1 |
| C=CC#CCCC=S | 2.8 ± 0.6 |
| C=C=C(C=C)SC=C | 5.5 ± 0.6 |

---

| isomer | energy |
|---|---|
| C[SiH]1CCCCC1 | 0.0 |
| CC1CCCC[SiH2]1 | 10.9 ± 0.5 |
| C=CC(C)[SiH2]CC | 29.6 ± 0.5 |
| C=CCCCC[SiH3] | 37.8 ± 0.5 |
| C=CCCC(C)[SiH3] | 39.0 ± 0.5 |

---

| isomer | energy |
|---|---|
| O=C1NCCC12NCCO2 | 0.0 |
| C=CC1(C(N)=O)NCCO1 | 12.0 ± 0.7 |
| C=C/C(=N/CCO)C(N)=O | 19.3 ± 0.7 |
| C=CC1(C(=N)O)NCCO1 | 25.9 ± 0.7 |
| C=C=C(NCCO)C(N)=O | 31.6 ± 0.7 |
| C=C/C(=[NH+]\CC[O-])C(N)=O | 68.8 ± 0.7 |

---

| isomer | energy |
|---|---|
| CC1(C)OC=C(O)C1=N | 0.0 |
| CC1(C)OCC(=O)C1=N | 0.2 ± 0.6 |
| CC(C)O/C=C(/O)C#N | 13.7 ± 0.6 |
| CC1(C)OC=C([O-])C1=[NH2+] | 14.8 ± 0.6 |

---

| isomer | energy |
|---|---|
| C[Si]1(C)C(=O)CC=C1C=O | 0.0 |
| C[Si]1(C)C(=O)C=CCC1=O | 4.3 ± 0.7 |
| C[Si]1(C)C(=O)CC=C=C1O | 37.1 ± 0.7 |
| C[Si]1(C)C(O)=C=CC=C1O | 43.5 ± 0.7 |
| C[Si]1(C)C(=O)C2=CCC21O | 54.0 ± 0.8 |